Loss of water, calculated (gas phase, electronic energies; products apart; closed-shell steps only)

(barrier, reaction energy; kcal/mol)
- C=C1CCCCC1(C)O → C=C1CCCC=C1C.O: 71.1 ± 0.4, 9.5 ± 0.4
- OC1CC=C=C(Br)C1 → BrC1=C=CC=CC1.O: 68.6 ± 0.6, 12.0 ± 0.6
- N#C[C@H]1CC[C@H](CC(=O)O)C1=O → N#C[C@H]1CC[C@H](C=C=O)C1=O.O: 80.2 ± 0.8, 41.2 ± 0.8
- CC(N)(O)C1=C(O)NC1 → CC(=N)C1=C(O)NC1.O: 45.3 ± 0.6, 4.8 ± 0.6
- CC/C(O)=C/CO → C=CC(=O)CC.O: 30.1 ± 0.3, 3.5 ± 0.3
- C[C@H]1[C@H](O)N(C)CC1(C)C → CC1=CN(C)CC1(C)C.O: 48.4 ± 0.7, 12.3 ± 0.7
- C/N=C1/C[C@H](C)C[C@](C)(O)O1 → C=C1CC(C)C/C(=N/C)O1.O: 71.8 ± 0.8, 19.9 ± 0.8
- C=C([C@H](F)CCC)[C@](C)(O)F → C=C(F)C(=C)C(F)CCC.O: 74.9 ± 0.8, 19.8 ± 0.8
- CC[C@]1(N)C[C@@]1(C)O → C=C1CC1(N)CC.O: 80.8 ± 0.6, 27.6 ± 0.6
- C[C@H]([SiH3])[C@](C)(O)CO → C=C(CO)C(C)[SiH3].O: 70.2 ± 0.6, 16.0 ± 0.6